Computed reactions and barriers (gas phase, no zero-point energy; reactants and products apart; from a machine-learned potential)

FC[CH2:1]C#[N:2].[CH2:3]=[PH:4] → FC[CH:1]=C=[N:2][PH:4][CH3:3] (addition): broken C1–H5; formed N2–P4, H5–C3; Ea = 26.7 ± 0.5 kcal/mol; energy change -8.8 ± 0.5 kcal/mol

FC[CH2:1]C#[N:2].[CH2:3]=[PH:4] → FC[CH:1]=C=[N:2][CH2:3][PH2:4] (addition): broken C1–H5; formed N2–C3, H5–P4; Ea = 37.0 ± 0.5 kcal/mol; energy change 7.1 ± 0.5 kcal/mol

C=[PH:3].FCC[C:1]#[N:2] → C=[P:3][C:1](CCF)=[NH:2] (addition): broken P3–H4; formed C1–P3, N2–H4; Ea = 41.0 ± 0.5 kcal/mol; energy change -8.7 ± 0.5 kcal/mol

FCC[C:1]#[N:2].[CH2:3]=[PH:4] → FCC[C:1]12[N:2]=[PH:4]1[CH2:3]2 (two become one): formed C1–C3, C1–P4, N2–P4; Ea = 46.9 ± 0.5 kcal/mol; energy change -15.3 ± 0.5 kcal/mol

N#CCC[CH:1]=[CH2:2].c1c[cH:4][nH][cH:3]1 → N#CCC[C@@H:1]1[CH2:2][C@@H:4]2C=C[C@H:3]1N2 ([4+2] cycloaddition): formed C1–C3, C2–C4; Ea = 28.7 ± 0.8 kcal/mol; energy change -5.1 ± 0.8 kcal/mol

C=CC[CH2:1]C#[N:2].c1c[cH:3][cH:4][nH]1 → C=CC[CH:1]=C=[N:2][CH:3]1C=CN[CH2:4]1 (addition): broken C1–H5; formed N2–C3, H5–C4; Ea = 53.5 ± 0.8 kcal/mol; energy change 32.5 ± 0.8 kcal/mol

C(C=[CH2:4])=[CH2:3].OB(O)C[C:1]#[N:2] → OB(O)C[C:1]1=[N:2][CH2:3]C=C[CH2:4]1 ([4+2] cycloaddition): formed C1–C4, N2–C3; Ea = 31.6 ± 0.7 kcal/mol; energy change -21.8 ± 0.7 kcal/mol

C=C[CH:2]=[CH2:3].N#CCB(O)[OH:1] → C=C[CH:2]([O:1]B(O)CC#N)[CH3:3] (addition): broken O1–H4; formed O1–C2, H4–C3; Ea = 53.3 ± 0.7 kcal/mol; energy change -12.0 ± 0.7 kcal/mol

C1=C[CH2:2][NH:1]1 → C(C=[CH2:2])=[NH:1] (ring opening): broken N1–C2; Ea = 29.0 ± 0.3 kcal/mol; energy change -21.9 ± 0.3 kcal/mol

C1=[CH:1][CH2:2]N1 → C1=[NH+][CH-:2][CH2:1]1 ([1,2] hydrogen shift): broken C2–H3; formed C1–H3; Ea = 54.9 ± 0.3 kcal/mol; energy change 31.9 ± 0.3 kcal/mol

C1=C[CH2:2][NH:1]1 → C1=C[CH:2]=[N:1]1.[H:3][H:4] (loss of hydrogen): broken N1–H3, C2–H4; formed H3–H4; Ea = 86.4 ± 0.3 kcal/mol; energy change 62.2 ± 0.3 kcal/mol